Isomers by computed energy, kcal/mol (electronic energies, gas phase; best shapes found)

C[C@H]1N(CN=N)CC[C@@]1(C)O < CCN(CCC(C)=O)CN=N < CCN(CN=N)C(C)C(C)=O < CC1[NH+](CN=N)C[CH-]C1(C)O
0.0, 8.5 ± 0.8, 10.2 ± 0.8, 72.6 ± 0.8

---

FCN1C=CCC1 < C=CN(C=C)CF < FC[N+]1=CCC[CH-]1
0.0, 14.1 ± 0.5, 36.5 ± 0.5

---

CN(C=S)[SiH2]Cl < CS/C=N/[SiH2]Cl < C=[S+][CH-]N[SiH2]Cl
0.0, 5.4 ± 0.4, 43.5 ± 0.4

---

N=C(Br)CC=C=O < NC1=C(C(=O)Br)C1 < NC1(Br)CC1=C=O < N/C(Br)=C1/CC1=O
0.0, 18.6 ± 0.5, 24.4 ± 0.5, 29.4 ± 0.5

---

CCC1(Br)N/C(=N/O)CC1=O < CCC1(Br)N/C(=N/O)C=C1O < CCC1(Br)N=C(NO)CC1=O < CC[C@]1(Br)N[C@H](N=O)CC1=O < C/C=C(/Br)N/C(CC=O)=N/O < CCC1(Br)[NH2+]/C(=N/O)C=C1[O-]
0.0, 7.4 ± 0.8, 7.8 ± 0.8, 21.9 ± 0.8, 28.0 ± 0.8, 32.4 ± 0.8

---

C=C/C=C\Cl < C=C/C=C/Cl < ClC1C=CC1 < Cl[C@@H]1[C@@H]2C[C@H]12
0.0, 0.4 ± 0.4, 10.2 ± 0.3, 25.4 ± 0.3